Calculated relative energies of isomers, kcal/mol (electronic energies, gas phase; best shapes found; ±0.6 kcal/mol)

NC(=O)C1=NN1 < [NH-]C1=N[NH2+]C1=O < N=NNC#CO < NN1NC1=C=O
0, 10, 41, 50

CN1CC=C(F)CC1 < CNC1CC=C(F)C1 < C=CC(F)C/C=N/C
0, 1, 11

C[C@@H]1CO[C@@](C)(N)O1 < CC(=N)OC(C)CO < CC(=N)OCC(C)O
0, 2, 3

CC(C)=C=C(C)CC(N)=O < CC#CC(C)(C)OC(C)=N < C=C(N)OC(C)(C)C#CC
0, 23, 35